Partners for COC(=O)OCS: lowest computed barriers found (electronic energies, gas phase; reactants and products apart; closed-shell steps only; ±0.8 kcal/mol)

| partner | products | barrier (kcal/mol) | reaction energy (kcal/mol) |
|---|---|---|---|
| dimethylborane | COC(OCS)OB(C)C | 14.2 | -29.7 |
| performic acid | COC(=O)OC[SH]=O.O=CO | 17.4 | -35.0 |
| dimethylamine | COC(=O)N(C)C.OCS | 27.8 | -6.0 |
| cyclopentadiene | COC(=O)OCSC1C=CCC1 | 32.0 | -18.6 |
| vinyl alcohol | COC(O)(CC=O)OCS | 32.2 | -2.9 |
| 2-methoxybutadiene | C=CC(CC)(OC)OC(=O)OCS | 47.2 | -19.3 |
| N,N-dimethylvinylamine | COC(=O)O[C@H](S)[C@H](C)N(C)C | 51.8 | -19.7 |
| methyl vinyl ether | COCCSCOC(=O)OC | 62.1 | -17.5 |